[4+2] cycloaddition, calculated barrier and reaction energy (gas phase, electronic energies; relative to separate molecules; ±0.8 kcal/mol)

barrier, reaction energy in kcal/mol
C1=CN=CCC1.N#CC(=O)N=O | N#CC(=O)N1O[C@@H]2CC[C@H]1C=N2 | -1.4 | -48.9
C=CC#CC.S=C1CCCN1 | CC1=C=CCSC12CCCN2 | 39.1 | +0.8
C=CCC.C=Cc1nosc1=O | CCC1CC=C2C(=O)SON2C1 | 26.8 | -23.7
C#CN=C=C.C1=COPC=C1 | C=C=NC1=C[C@@H]2C=C[C@H]1PO2 | 26.8 | -54.3
CC1=CC=NC1.O=C1SNC1=S | C[C@@]12CN=C[C@@H]1OC1=C(NS1)S2 | 28.1 | +7.5
C#CN=C=C.C1=COPC=C1 | C#CN1C(=C)[C@@H]2C=C[C@H]1PO2 | 24.1 | -33.4